Computed reactions, easiest found (gas phase, no zero-point energy; reactants and products apart; closed-shell steps only; from a machine-learned potential)

Reactions of C1N=NCS1.ClC1N=CCO1
→ Cl[C@H]1N[C@H](N2CSC=N2)CO1: barrier 30.6 ± 0.8 kcal/mol, reaction energy -22.6 ± 0.8 kcal/mol
→ ClC1OCCN1N1CSC=N1: barrier 46.6 ± 0.8 kcal/mol, reaction energy 2.7 ± 0.8 kcal/mol

Reactions of CC(C)(Br)C#N
→ Br.C=C(C)C#N: barrier 55.1 ± 2.1 kcal/mol, reaction energy 17.2 ± 0.5 kcal/mol
→ CC1(C)N=C1Br: barrier 63.3 ± 2.1 kcal/mol, reaction energy 37.7 ± 0.4 kcal/mol
→ CC(C#N)CBr: barrier 75.9 ± 0.4 kcal/mol, reaction energy -0.6 ± 0.4 kcal/mol
→ CC1=NC1(C)Br: barrier 92.1 ± 2.1 kcal/mol, reaction energy 31.8 ± 0.4 kcal/mol
→ CC1(Br)CC1=N: barrier 113.1 ± 0.4 kcal/mol, reaction energy 38.3 ± 0.4 kcal/mol

Reactions of C=C[C@H]1O[C@@H]2CCC[C@]12C
→ C=C/C=C(\C)CCCC=O: barrier 61.9 ± 0.5 kcal/mol, reaction energy -0.4 ± 0.4 kcal/mol
→ C=C[C@@H](O)[C@]1(C)C=CCC1: barrier 67.2 ± 0.4 kcal/mol, reaction energy -3.5 ± 0.4 kcal/mol
→ C/C=C/OC1CCC=C1C: barrier 68.5 ± 0.4 kcal/mol, reaction energy -0.3 ± 0.4 kcal/mol

Reactions of OC1=NCC1O
→ C=N/C(O)=C/O: barrier 30.9 ± 0.4 kcal/mol, reaction energy -0.3 ± 0.4 kcal/mol
→ O[C@]12NC[C@H]1O2: barrier 71.3 ± 0.5 kcal/mol, reaction energy 22.7 ± 0.4 kcal/mol
→ O=C=NCCO: barrier 73.8 ± 0.4 kcal/mol, reaction energy -25.3 ± 0.4 kcal/mol
→ C/N=C(/O)C=O: barrier 79.6 ± 0.4 kcal/mol, reaction energy -10.5 ± 0.4 kcal/mol
→ O[C@H]1N2C[C@]12O: barrier 85.9 ± 2.0 kcal/mol, reaction energy 28.0 ± 0.4 kcal/mol
→ O=C1CN=C1O.[H][H]: barrier 93.3 ± 0.4 kcal/mol, reaction energy 23.2 ± 0.4 kcal/mol